Calculated reactions (gas phase, electronic energies; ±2 kJ/mol)

reactant: C=CC(/N=N\[CH2:2]C)=[O:1]
product: C=C/C(=N/N=[CH:2]/C)[OH:1]
bonds: broken C2-H3; formed O1-H3
barrier: 127 kJ/mol

reactant: C=C[C:1](=O)/[N:2]=N\[CH2:3]C
product: C=C[CH:1]=O.C[CH-:3][N+]#[N:2]
bonds: broken C1-N2, C3-H4; formed C1-H4
barrier: 201 kJ/mol

reactant: CC/[N:2]=N\C(=O)C=[CH2:1]
product: CC[NH+:2]1N=C([O-])C=[CH:1]1
bonds: broken C1-H3; formed C1-N2, N2-H3
barrier: 226 kJ/mol

reactant: C=[CH:1][C:2](=O)/N=N\[CH2:3]C
product: C/[CH:3]=N\N=[C:2]=O.C=[CH2:1]
bonds: broken C1-C2, C3-H4; formed C1-H4
barrier: 254 kJ/mol

reactant: C=CC(/N=N\[CH2:2][CH3:3])=[O:1]
product: C=C/C(=N/N=[CH2:2])[O:1][CH3:3]
bonds: broken C2-C3; formed O1-C3
barrier: 306 kJ/mol